Computed reactions, easiest found (gas phase, electronic energies; products apart; from a machine-learned potential, ±0.5 kcal/mol)

From C=C1SCOP1Br

| product | reaction energy (kcal/mol) | barrier (kcal/mol) |
|---|---|---|
| BrCC1=POCS1 | 20.0 | 49.5 |
| BrC12CP1OCS2 | 28.9 | 62.0 |
| C=C(PBr)SC=O | 21.7 | 74.4 |
| C=C1SP1Br.C=O | 38.9 | 75.1 |
| C/C(=P/Br)SC=O | 16.1 | 77.4 |
| C/C(=P\Br)SC=O | 14.3 | 78.7 |
| Br/P=C1/COCS1 | 19.8 | 79.4 |